Easiest reactions found, calculated (gas phase, no zero-point energy; products apart; closed-shell steps only)

Start: CCC(CC)C(=O)P(O)S

| product | barrier (eV) | reaction energy (eV) |
|---|---|---|
| CCC(CC)C1(O)SP1O | 1.25 ± 0.03 | 0.19 ± 0.03 |
| CCC(CC)C(=O)P([OH2+])[S-] | 1.57 ± 0.03 | 1.01 ± 0.03 |
| CCC(CC)C(=O)[PH](O)=S | 2.06 ± 0.03 | -0.11 ± 0.03 |
| CCC(CC)C(=O)P([O-])[SH2+] | 2.11 ± 0.03 | 1.54 ± 0.03 |
| CCC(CC)C(=O)P=O.S | 2.23 ± 0.03 | 1.75 ± 0.03 |

Start: CCc1[nH]c(C)cc1CON

| product | barrier (eV) | reaction energy (eV) |
|---|---|---|
| CCc1[nH]c(C)cc1C(N)O | 3.34 ± 0.09 | -1.84 ± 0.03 |

Start: CCC(O)(Br)SC

| product | barrier (eV) | reaction energy (eV) |
|---|---|---|
| Br.CCC(=O)SC | 0.69 ± 0.02 | -0.01 ± 0.02 |
| CCC(=O)Br.CS | 1.91 ± 0.02 | 0.23 ± 0.02 |
| C/C=C(/O)Br.CS | 3.11 ± 0.09 | 1.11 ± 0.02 |
| C/C=C(\Br)SC.O | 3.23 ± 0.02 | 0.68 ± 0.02 |
| C/C=C(/Br)SC.O | 3.23 ± 0.02 | 0.70 ± 0.02 |